Calculated reactions, lowest barriers found (electronic energies, gas phase; products apart; closed-shell steps only; ±0.7 kcal/mol)

Reactions of CS(=O)c1cc(CCl)n[nH]1
* [CH2-][S+](O)c1cc(CCl)n[nH]1, barrier 51.8 kcal/mol   ΔE +27.2 kcal/mol
* CS(=O)c1cc(CCl)[nH]n1, barrier 52.6 kcal/mol   ΔE +1.1 kcal/mol
* O=S1CC12CC(CCl)=NN2, barrier 77.9 kcal/mol   ΔE +20.1 kcal/mol
* CSC1=[NH+]N=C(CCl)C1[O-], barrier 87.5 kcal/mol   ΔE +36.6 kcal/mol

---

Reactions of CCC(C)(NC)C(C)=N
* C/C=C(\C)C(C)=N.CN, barrier 73.5 kcal/mol   ΔE +15.0 kcal/mol
* CC#N.CCC(C)NC, barrier 98.4 kcal/mol   ΔE +6.2 kcal/mol
* C.CCC(C)(C#N)NC, barrier 98.8 kcal/mol   ΔE +2.4 kcal/mol
* C/N=C(\C)C(C)=N.CC, barrier 100.3 kcal/mol   ΔE +11.8 kcal/mol